Calculated relative energies of isomers, kJ/mol (gas phase, electronic energies; best shapes found; ±2 kJ/mol)

isomer,energy
O=C1SCCCC1Br,0
OC1=C(Br)CCCS1,45
CC1CC(Br)=C(O)S1,51
C=CCC(Br)C(O)=S,84
O=C=C(Br)CCCS,130

isomer,energy
Nc1ccc(CCl)cc1,0
N=C1C=CC(CCl)=CC1,113
C=C/C(=C\C#CN)CCl,285
NC1=C=CC(CCl)=CC1,297

isomer,energy
CO/C=C/C[SiH2]O,0
C=C(COC)[SiH2]O,12
C=C(CO)[SiH2]OC,33
COC[C@@H]1C[Si@@H]1O,52
COCC1(C)O[SiH2]1,136

isomer,energy
CC1=NCCCC1=O,0
CCC1N=C(C)C1=O,89
CC1=N[C@@H]2CC[C@]12O,168